Computed activation energies (gas phase, no zero-point energy; relative to separate molecules; closed-shell steps only; machine-learned potential)

Reactions of C#C[C@@]12C[C@@H]1[C@@]2(O)P

| product | barrier (kcal/mol) |
|---|---|
| C=C=C1CC1C(O)=P | 34.4 ± 0.6 |
| C#C[C@H]1C[C@@H]1C(=O)P | 34.9 ± 0.6 |
| C#CC1(C(=O)P)CC1 | 40.5 ± 0.6 |
| C#CC(=C)/C=C(/O)P | 43.9 ± 0.6 |


Reactions of C[SiH2]C1=CN1.N=C1C=C(S)N1

| product | barrier (kcal/mol) |
|---|---|
| C[SiH2][C@@]1([C@H]2C(=N)NC2=S)CN1 | 7.5 ± 0.8 |
| C[SiH2]C(C=N)SC1=CC(=N)N1 | 15.5 ± 2.2 |


Reactions of NOC1(O)CN1

| product | barrier (kcal/mol) |
|---|---|
| NCC(=O)ON | 38.3 ± 0.4 |
| NNCC(=O)O | 42.8 ± 2.0 |
| CNC(=O)ON | 51.6 ± 0.5 |
| NCC1(O)NO1 | 62.3 ± 0.4 |


Reactions of CC1(C=O)CCOC1

| product | barrier (kcal/mol) |
|---|---|
| C=O.CC1=COCC1 | 64.8 ± 0.3 |
| COCCC(C)=C=O | 73.3 ± 0.3 |
| C=C1CCOC1.[C-]#[O+].[H][H] | 80.8 ± 0.3 |
| C=CC(C)(C=O)CO | 84.8 ± 0.3 |